[1,5] hydrogen shift: 6 computed examples (electronic energies, gas phase; closed-shell steps only; ±0.7 kcal/mol)

barrier, reaction energy in kcal/mol
Cc1ccoc1C(F)=C=O>>C=c1cco/c1=C(\F)C=O  33.0  -0.3
CC/C(Cl)=C(/C)N=O>>C/C=C(Cl)/C(C)=N\O  23.9  -10.8
CC/N=C(\Br)C(=O)C(=O)CC>>C/C=N/C(Br)=C(/O)C(=O)CC  80.4  -2.1
CC(C)(S)C(=S)/C=C\O>>CC(C)(S)/C(S)=C/C=O  7.0  3.8
C/C(F)=C/C1=NC1C>>CC1=NC/1=C/C(C)F  82.6  9.4
C/C(=C\SC(C)ON)N=C=N>>C/C(CSC(C)ON)=N/C#N  52.4  -7.2